Calculated reactions (gas phase, electronic energies; reactants and products apart; closed-shell steps only)

N/C(=C(/C=[O:2])CO)[OH:1] → NC(/C(=C\[OH:2])CO)=[O:1] ([1,5] hydrogen shift): broken O1–H3; formed O2–H3; Ea = 0.3 ± 0.6 kcal/mol, ΔE -5.6 ± 0.6 kcal/mol

O=C/C(=C(\O)[NH2:1])[CH2:2][OH:3] → O=CC(C(O)=[NH:1])=[CH2:2].[OH2:3] (loss of water): broken N1–H4, C2–O3; formed O3–H4; Ea = 46.3 ± 0.6 kcal/mol, ΔE 24.3 ± 0.6 kcal/mol

O=C/C(CO)=[C:2](/[NH2:1])[OH:3] → O=CC(CO)=[C:2]=[O:3].[NH3:1] (loss of ammonia): broken N1–C2, O3–H4; formed N1–H4; Ea = 53.0 ± 0.6 kcal/mol, ΔE 30.4 ± 0.6 kcal/mol

O=C/C(CO)=C(/[NH2:1])[OH:2] → [O-]/C=C(\CO)C([NH3+:1])=[O:2] ([1,3] hydrogen shift): broken O2–H3; formed N1–H3; Ea = 53.0 ± 0.6 kcal/mol, ΔE 29.0 ± 0.6 kcal/mol

N/C([OH:1])=[C:2](/C=O)CO → NC(=[O:1])[CH:2](C=O)CO ([1,3] hydrogen shift): broken O1–H3; formed C2–H3; Ea = 53.6 ± 0.6 kcal/mol, ΔE -2.5 ± 0.6 kcal/mol

O=C/C(CO)=[C:2](/[NH2:1])[OH:3] → O=CC(CO)=[C:2]=[NH:1].[OH2:3] (loss of water): broken N1–H4, C2–O3; formed O3–H4; Ea = 75.1 ± 0.6 kcal/mol, ΔE 39.6 ± 0.6 kcal/mol

C#C[NH:1]CN=S.Cc1o[c:2](=S)[o:3]soc1Br → C#C[N:1](CN=S)[C:2](=S)O/C(C)=C(/Br)OS[OH:3] (two become one): broken N1–H4, C2–O3; formed N1–C2, H4–O3; Ea = 29.5 ± 2.3 kcal/mol, ΔE -25.3 ± 2.3 kcal/mol

S=NCN[C:2]#[CH:1].S=c1oso[c:4](Br)c([CH3:3])o1 → S=NCN/[CH:2]=[CH:1]/[C:4]1(Br)OSOC(=S)OC1=[CH2:3] (addition): broken C3–H5; formed C1–C4, C2–H5; Ea = 32.6 ± 2.3 kcal/mol, ΔE -49.4 ± 2.3 kcal/mol

CCCC1O[CH2:1][CH2:2][S:3][S:4]1 → CCCC(O[CH:1]=[CH2:2])[SH:4]=[S:3] (rearrangement): broken C1–H5, C2–S3; formed S4–H5; Ea = 58.3 ± 0.6 kcal/mol, ΔE 37.3 ± 0.7 kcal/mol

CCC[CH:1]1OCC[S:2][S:3]1 → CCC[C:1](OCC[SH:2])=[S:3] (rearrangement): broken C1–H4, S2–S3; formed S2–H4; Ea = 64.7 ± 2.1 kcal/mol, ΔE 5.4 ± 0.7 kcal/mol

CC[CH2:1][CH:2]1SSCC[O:3]1 → CC/[CH:1]=[CH:2]\SSCC[OH:3] (rearrangement): broken C1–H4, C2–O3; formed O3–H4; Ea = 68.9 ± 0.7 kcal/mol, ΔE 10.2 ± 0.6 kcal/mol

CCCC1OC[CH2:1][S:2][S:3]1 → CCCC(OC[CH:1]=[S:2])[SH:3] (rearrangement): broken C1–H4, S2–S3; formed S3–H4; Ea = 75.3 ± 0.6 kcal/mol, ΔE 24.4 ± 0.6 kcal/mol

CCCC1SS[CH2:3][CH2:2][O:1]1 → CCCC(SS[CH:3]=[CH2:2])[OH:1] (rearrangement): broken O1–C2, C3–H4; formed O1–H4; Ea = 80.7 ± 0.7 kcal/mol, ΔE 9.2 ± 0.7 kcal/mol

COC1(Cl)C[BH-:1]1SC(=[NH2+])C=[O:2] → COC1(Cl)C[B:1]1S/C(N)=C\[OH:2] ([1,5] hydrogen shift): broken B1–H3; formed H3–O2; Ea = 42.7 ± 0.8 kcal/mol, ΔE 3.1 ± 0.8 kcal/mol